Reactions found by calculation (gas phase, electronic energies; ±0.7 kcal/mol)

CC(C)=C(N)/C(=N/C=[O:2])[CH3:1] → CC(C)=C(N)C(/N=C\[OH:2])=[CH2:1] ([1,5] hydrogen shift): broken C1-H3; formed O2-H3; barrier 29.3 kcal/mol; ΔE = 5.1 kcal/mol

C[C:2](C)=C(N)/C(=N/C=O)[CH3:1] → C[CH:2](C)C(=[NH2+])C(/N=C\[O-])=[CH2:1] ([1,4] hydrogen shift): broken C1-H3; formed C2-H3; barrier 80.5 kcal/mol; ΔE = 13.0 kcal/mol